Calculated reactions (gas phase, no zero-point energy; closed-shell steps only)

# C[C@@](N)(O)[C@](C)(O)C=O

| product | barrier (kcal/mol) | kind |
|---|---|---|
| CC(=O)C(C)(O)C=O.N | 39.8 ± 0.6 | loss of ammonia |
| C[C@@]1(N)O[C@H](O)[C@@]1(C)O | 56.9 ± 0.7 |  |
| CC(=N)C(C)(O)C=O.O | 58.2 ± 0.7 | loss of water |
| [CH2-][C@@]([NH3+])(O)[C@](C)(O)C=O | 74.2 ± 0.7 | [1,3] hydrogen shift |
| C=C(C=O)C(C)(N)O.O | 74.3 ± 0.6 | loss of water |

# CC(=O)/N=C\Oc1ccccc1

| product | barrier (kcal/mol) | kind |
|---|---|---|
| CC1=NCOc2ccccc2O1 | 70.7 ± 1.1 |  |

# CC#Cc1ccc(C2CO2)cc1

| product | barrier (kcal/mol) | kind |
|---|---|---|
| CC#Cc1ccc(C(C)=O)cc1 | 66.8 ± 2.1 |  |